Calculated reactions (gas phase, electronic energies; closed-shell steps only)

Reactions of BrC1=C=CNSN=N1

| product | barrier (kcal/mol) |
|---|---|
| BrC#CC1NS1.N#N | 9.9 ± 0.6 |
| BrC1=NN2SNC=C12 | 31.9 ± 0.7 |
| N#[N+][S-].N=CC#CBr | 32.5 ± 2.1 |
| BrC1=C=CN=[S+]N[N-]1 | 49.7 ± 0.7 |

---

Reactions of CNC(C)/C(O)=N/C#N

| product | barrier (kcal/mol) |
|---|---|
| CNC(C)C(=O)N=C=N | 29.1 ± 0.6 |
| C[C@H]1N(C)[C@@]1(O)NC#N | 61.6 ± 0.6 |
| CN[C@H]1C[C@@]1(O)N=C=N | 90.4 ± 0.6 |

---

Reactions of N=C(Cl)C1ONCC1=O

| product | barrier (kcal/mol) |
|---|---|
| N/C(Cl)=C\C(=O)CN=O | 41.1 ± 0.6 |
| Cl.N#CC1ONCC1=O | 47.9 ± 0.6 |
| Cl.N=C=C1ONCC1=O | 55.2 ± 0.7 |
| N/C(Cl)=C1/ONCC1=O | 62.2 ± 0.6 |
| N=CC(=O)C(O)C(=N)Cl | 74.2 ± 0.6 |

---

Reactions of CC(C)(N)C(S)=C=O

| product | barrier (kcal/mol) |
|---|---|
| CC(C)=C(S)C(N)=O | 36.1 ± 0.6 |
| CC(C)(N)C1SC1=O | 43.2 ± 0.6 |
| CC(C)=N.OC#CS | 43.5 ± 0.6 |
| CC(C)(N)C(=S)C=O | 59.0 ± 2.1 |
| CC1(C)NC(=O)C1S | 62.4 ± 0.6 |
| C[C@]1(N)C[C@]1(S)C=O | 64.1 ± 2.1 |

---

Reactions of C=NC(C)C(=O)SCC

| product | barrier (kcal/mol) |
|---|---|
| C=C.C=NC(C)C(O)=S | 57.6 ± 0.6 |
| C=CC(=O)SCC.C=N | 71.4 ± 0.7 |
| CCSC1(C)C=NCO1 | 78.6 ± 0.7 |

---

Reactions of CON(C)CC#CN

| product | barrier (kcal/mol) |
|---|---|
| C/N=C\C#CN.CO | 56.4 ± 0.6 |
| CO[NH+](C)CC#C[NH-] | 57.4 ± 0.6 |
| C/N=C/C#CN.CO | 58.2 ± 0.6 |
| C=NCC#CN.CO | 59.1 ± 0.6 |
| CON(C)CC=C=N | 63.7 ± 0.6 |
| CO/C(N)=C1/CN1C | 69.0 ± 2.1 |
| COCN(C)C#CN | 79.2 ± 2.1 |